Easiest reactions found, calculated (electronic energies, gas phase; reactants and products apart)

C=COC.CC(C)(C)CS

| product | barrier (kJ/mol) | reaction energy (kJ/mol) | kind |
|---|---|---|---|
| COC(C)SCC(C)(C)C | 162 ± 3 | -92 ± 3 | addition |
| COCCSCC(C)(C)C | 248 ± 9 | -74 ± 3 | addition |
| C=CSCC(C)(C)C.CO | 254 ± 3 | -11 ± 3 |  |
| COCCCC(C)(C)CS | 432 ± 3 | -74 ± 3 | addition |

---

C=C(C)CS.C=COC

| product | barrier (kJ/mol) | reaction energy (kJ/mol) | kind |
|---|---|---|---|
| COC(C)C/C(C)=C/S | 163 ± 3 | -98 ± 3 | addition |
| C=C(C)CSC(C)OC | 164 ± 3 | -90 ± 3 | addition |
| C=C(CS)CC(C)OC | 164 ± 3 | -90 ± 3 | addition |
| C=C(CS)CCCOC | 175 ± 3 | -77 ± 3 | addition |
| C=C(C)CSCCOC | 233 ± 3 | -73 ± 3 | addition |
| CO[C@H]1CC[C@@]1(C)CS | 235 ± 9 | -78 ± 3 | [2+2] cycloaddition |
| C=C(C)[C@H](S)[C@H](C)OC | 322 ± 3 | -94 ± 3 | addition |

---

C=COC.N#Cc1ccc(CS)cc1

| product | barrier (kJ/mol) | reaction energy (kJ/mol) | kind |
|---|---|---|---|
| CO[C@H]1C[C@@]2(CS)C=C[C@]1(C#N)C=C2 | 165 ± 4 | 26 ± 4 | [4+2] cycloaddition |
| COCCSCc1ccc(C#N)cc1 | 224 ± 4 | -83 ± 4 | addition |
| C=C(OC)[C@@]1(C#N)C=C[C@H](CS)C=C1 | 282 ± 4 | 59 ± 4 | addition |
| C=COC[C@@]1(CS)C=C[C@H](C#N)C=C1 | 336 ± 4 | 62 ± 4 | addition |

---

C=COC.N#CCS

| product | barrier (kJ/mol) | reaction energy (kJ/mol) | kind |
|---|---|---|---|
| COC(C)SCC#N | 143 ± 2 | -100 ± 2 | addition |
| COC(C)N=C=CS | 152 ± 2 | 3 ± 2 | addition |
| COCCN=C=CS | 220 ± 2 | 33 ± 2 | addition |
| COCCSCC#N | 244 ± 3 | -83 ± 2 | addition |
| C=C/N=C(/CS)OC | 319 ± 2 | -47 ± 2 |  |